Calculated reactions, lowest barriers found (electronic energies, gas phase; products apart; closed-shell steps only)

Reactions of C=C(C)C(CC#N)c1ccccc1
1. CC1=C(c2ccccc2)CC=NC1; ΔE 1.3 ± 0.9 kcal/mol, activation energy 86.4 ± 2.2 kcal/mol
Reactions of COC(=O)C(c1ccccc1)S(C)=O
1. CO/C([O-])=C(/c1ccccc1)[S+](C)O; ΔE 18.1 ± 1.0 kcal/mol, activation energy 50.2 ± 1.0 kcal/mol
2. CO/C(O)=C(\c1ccccc1)S(C)=O; ΔE 14.2 ± 1.0 kcal/mol, activation energy 66.0 ± 1.0 kcal/mol
Reactions of O=C(O)CC(CCl)c1ccccc1
1. C=C(CC(=O)O)c1ccccc1.Cl; ΔE 17.5 ± 0.9 kcal/mol, activation energy 63.5 ± 0.9 kcal/mol
2. O=C1C[C@@H](CCl)[C@@]2(C=CC=CC2)O1; ΔE 26.4 ± 0.9 kcal/mol, activation energy 69.4 ± 1.0 kcal/mol
3. CC(CCl)c1ccccc1.O=C=O; ΔE -4.8 ± 0.9 kcal/mol, activation energy 79.3 ± 0.9 kcal/mol
4. O=C1C[C@@H](CCl)[C@@H]2C=CC=C[C@H]2O1; ΔE 31.3 ± 0.9 kcal/mol, activation energy 80.5 ± 0.9 kcal/mol
Reactions of BrC(Oc1ccccc1)c1ccccc1
1. Br[C-](/[O+]=C1/C=CC=CC1)c1ccccc1; ΔE 63.3 ± 2.3 kcal/mol, activation energy 68.9 ± 1.1 kcal/mol